Computed reactions, easiest found (gas phase, electronic energies; products apart; closed-shell steps only; machine-learned potential, ±0.5 kcal/mol)

reactant: CC(=C=O)C(C)C
product: C[C@@H]1C[C@]1(C)C=O
reaction energy: 3 kcal/mol
barrier: 60 kcal/mol

reactant: CC(=C=O)C(C)C
product: CC(C)=C(C)C=O
reaction energy: -5 kcal/mol
barrier: 66 kcal/mol

reactant: CC(=C=O)C(C)C
product: C=CC.CC#CO
reaction energy: 54 kcal/mol
barrier: 70 kcal/mol

reactant: CC(=C=O)C(C)C
product: C=C(C=O)C(C)C
reaction energy: -3 kcal/mol
barrier: 72 kcal/mol

reactant: CC(=C=O)C(C)C
product: C/C=C(\C)C(C)=O
reaction energy: -10 kcal/mol
barrier: 78 kcal/mol

reactant: CC(=C=O)C(C)C
product: CC1=C(O)CC1C
reaction energy: 10 kcal/mol
barrier: 84 kcal/mol

reactant: CC(=C=O)C(C)C
product: C=CC.CC=C=O
reaction energy: 25 kcal/mol
barrier: 89 kcal/mol

reactant: CC(=C=O)C(C)C
product: CC1=C(O)C1(C)C
reaction energy: 37 kcal/mol
barrier: 95 kcal/mol

reactant: CC(=C=O)C(C)C
product: CC(C)C1=C(O)C1
reaction energy: 39 kcal/mol
barrier: 96 kcal/mol